Isomers, calculated energies in eV (gas phase, no zero-point energy; best shapes found; machine-learned potential, ±0.013 eV)

C=C/C=C(/O)C=O < OC1=COCC=C1 < O=CC1C=C(O)C1 < O=C=CC1COC1 < O[C@@]12OC[C@H]3[C@@H]1[C@H]32 < OC1=C[C@@H]2CO[C@H]12
0.00, 0.36, 0.57, 1.05, 1.54, 1.63

C/C(=C\O)C(C)N < C=CC(C)(N)CO < C[C@@H]1N[C@]1(C)CO < C/C=[NH+]\[C-](C)CO
0.00, 0.11, 0.43, 1.65